[1,6] hydrogen shift: 5 computed examples (electronic energies, gas phase; closed-shell steps only; machine-learned potential)

barrier in kcal/mol
CC#CSC1=C(SC)S1 | C=C=[C-]/[S+]=C1/SC1SC | 40 ± 1
CCN(C)/C(F)=C\C(C)=S | C[CH-]/[N+](C)=C(F)\C=C(\C)S | 39 ± 1
C/C=C(\N)C(=S)C#N | C=C/C(N)=C(/[S-])C#[NH+] | 71 ± 1
C=C(C=C=O)/C(C)=N\C | C=[N+]=C(C)C(=C)/C=C/[O-] | 58 ± 2
C=C(Cl)N=C=C(S)CN | C/C(Cl)=N/[C]/C(S)=C/N | 57 ± 1